Isomers by computed energy, kJ/mol (electronic energies, gas phase; best shapes found; machine-learned potential, ±4 kJ/mol)

| isomer | energy |
|---|---|
| CS(=O)(=O)CC(CC=O)OC(F)(F)F | 0 |
| CS1(=O)=CC(OC(F)(F)F)CC(O)O1 | 161 |
| CS(=O)(O)=CC(CC=O)OC(F)(F)F | 182 |
| CS1(=O)(OC(F)(F)F)CC(CC=O)O1 | 187 |
| C=S(=O)(O)CC(CC=O)OC(F)(F)F | 198 |